Calculated barriers for different R in [R]C[N+](C)(C)CC (loss of ethylene) (gas phase, no zero-point energy; products in contact; closed-shell steps only; lowest routes found; from a machine-learned potential, ±0.6 kcal/mol)

R = methylthio: CC[N+](C)(C)CSC → C=C.CSC[NH+](C)C

| R | barrier relative to R = H (kcal/mol) | reaction energy (kcal/mol) |
|---|---|---|
| H | 0.0 | 19.1 |
| trifluoromethyl | -8.1 | 17.0 |
| silyl | 0.2 | 18.7 |
| propargyl | -0.5 | 19.3 |
| cyano | -8.0 | 19.4 |
| bromo | -8.6 | 19.2 |
| carboxy | -7.8 | 16.7 |
| amino | -0.7 | 19.4 |
| ethynyl | -2.5 | 19.5 |
| fluoro | -6.5 | 19.5 |
| mercapto | -3.7 | 18.9 |
| acetyl | -6.6 | 16.0 |
| trimethylsilyl | 2.6 | 18.8 |
| carboxymethyl | 1.3 | 19.3 |
| chloro | -5.6 | 19.3 |
| chloromethyl | -5.7 | 17.6 |
| hydroxymethyl | -5.2 | 15.6 |
| hydroxy | -4.6 | 19.6 |
| 4-fluorophenyl | 0.6 | 18.2 |
| methoxy | -4.5 | 19.3 |
| propynyl | -0.9 | 19.6 |
| methylthio | -1.5 | 18.9 |
| difluoromethyl | -8.3 | 16.6 |
(R = H: 74.8 kcal/mol)